Calculated reactions, lowest barriers found (gas phase, no zero-point energy; relative to the pair in contact; products in contact; closed-shell steps only)

{
  "reactant": "CCC1CN1.[Cl-]",
  "reactions_kj_mol": [
    {
      "product": "C/C=C/CN.[Cl-]",
      "barrier": 269,
      "reaction_energy": -27,
      "error": 2
    }
  ]
}

{
  "reactant": "C=C[O-].CC(=O)CC1CN1",
  "reactions_kj_mol": [
    {
      "product": "C/C([O-])=C\\C1CN1.C=CO",
      "barrier": 48,
      "reaction_energy": 23,
      "error": 3,
      "type": "hydrogen transfer between molecules"
    },
    {
      "product": "C=C([O-])CC1CN1.C=CO",
      "barrier": 54,
      "reaction_energy": 34,
      "error": 3,
      "type": "hydrogen transfer between molecules"
    },
    {
      "product": "C=CO[C@@H]1CN[C@](C)([O-])C1",
      "barrier": 134,
      "reaction_energy": -10,
      "error": 3
    }
  ]
}

{
  "reactant": "NC(=O)C1CN1.[Cl-]",
  "reactions_kj_mol": [
    {
      "product": "N/C([O-])=C\\NCCl",
      "barrier": 177,
      "reaction_energy": 161,
      "error": 2
    },
    {
      "product": "N=C([O-])C(Cl)CN",
      "barrier": 258,
      "reaction_energy": 62,
      "error": 9
    }
  ]
}

{
  "reactant": "C#CC1CN1.[OH-]",
  "reactions_kj_mol": [
    {
      "product": "O.[CH-]=C=C1CN1",
      "barrier": 6,
      "reaction_energy": -10,
      "error": 2,
      "type": "hydrogen transfer between molecules"
    },
    {
      "product": "C#CC1[CH-]N1.O",
      "barrier": 29,
      "reaction_energy": 25,
      "error": 2,
      "type": "hydrogen transfer between molecules"
    },
    {
      "product": "[CH-]=C(O)C1CN1",
      "barrier": 34,
      "reaction_energy": -62,
      "error": 2,
      "type": "addition"
    }
  ]
}

{
  "reactant": "C=CC1CN1.C[C+](C)C",
  "reactions_kj_mol": [
    {
      "product": "C=CC([NH+]=C)C(C)(C)C",
      "barrier": 51,
      "reaction_energy": -246,
      "error": 3
    }
  ]
}

{
  "reactant": "C=C[O-].CC(=O)C1CN1",
  "reactions_kj_mol": [
    {
      "product": "C=C([O-])C1CN1.C=CO",
      "barrier": 38,
      "reaction_energy": 20,
      "error": 3,
      "type": "hydrogen transfer between molecules"
    },
    {
      "product": "C=CO[C@@H]1CN[C@]1(C)[O-]",
      "barrier": 125,
      "reaction_energy": 48,
      "error": 3
    },
    {
      "product": "C=COCN/C=C(/C)[O-]",
      "barrier": 201,
      "reaction_energy": 0,
      "error": 3
    }
  ]
}